Calculated reaction energies (electronic energies, gas phase; reactants and products apart; closed-shell steps only; from a machine-learned potential)

C/N=N\CN1CC1C
1. C=N[N-]C[NH+]1CC1C; ΔE 159 ± 2 kJ/mol  ([1,5] hydrogen shift)
2. C=[N+]([CH-]C)C/N=N\C; ΔE 90 ± 2 kJ/mol  (ring opening)
3. C=NNC.CC1=NC1; ΔE 66 ± 2 kJ/mol
4. C=NNC.CC1C=N1; ΔE 87 ± 2 kJ/mol
5. C/N=N\C=N/C(C)C; ΔE -73 ± 2 kJ/mol

---

BNO/C(C)=C\CC
1. B=N.CCCC(C)=O; ΔE -147 ± 2 kJ/mol
2. BNO.C=C=CCC; ΔE 133 ± 2 kJ/mol

---

C=[N+](C)[O-].CP(C)C1=CC1
1. CN1C[C@@]2(P(C)C)C[C@H]2O1; ΔE -200 ± 3 kJ/mol  ([3+2] cycloaddition)
2. C=CC(=O)P(C)C.C=NC; ΔE -289 ± 3 kJ/mol

---

CCC(C)(BO)NC
1. CC[BH-](O)/C(C)=[NH+]/C; ΔE 56 ± 2 kJ/mol  ([1,2] shift of a group)
2. BO.C=C(CC)NC; ΔE 108 ± 2 kJ/mol
3. CC/C(C)=[N+](\C)[BH2-]O; ΔE 26 ± 2 kJ/mol
4. BO.CC/C(C)=N\C; ΔE 98 ± 2 kJ/mol
5. CCC(C)B=O.CN; ΔE -14 ± 2 kJ/mol  (loss of methylamine)
6. CCC1([NH2+]C)C[BH-]1O; ΔE 155 ± 2 kJ/mol
7. CCC(C)NCBO; ΔE -8 ± 2 kJ/mol

---

C#[N+][O-].Fc1ccc(C2=CC2)cc1
1. FC1=CC=C(C2=CC2)[C@@H]2C=NO[C@H]12; ΔE -56 ± 4 kJ/mol  (cycloaddition)
2. FC1=C[C@@H]2C=NO[C@]2(C2=CC2)C=C1; ΔE -30 ± 4 kJ/mol  ([3+2] cycloaddition)
3. FC1=C[C@@H]2ON=C[C@]2(C2=CC2)C=C1; ΔE -30 ± 4 kJ/mol  ([3+2] cycloaddition)
4. [O-][N+]#CC1(c2ccc(F)cc2)CC1; ΔE -201 ± 4 kJ/mol  (addition)

---

C[C@@H]1NOC[C@@H](F)O1
1. C/C=N/OCC(O)F; ΔE -3 ± 2 kJ/mol
2. C[C@@H]1[NH2+]O[CH-][C@@H](F)O1; ΔE 292 ± 2 kJ/mol  (hydrogen shift)
3. C[C@@H]1NO[C@@H](CF)O1; ΔE 19 ± 2 kJ/mol
4. CN[C@@H]1OC[C@@H](F)O1; ΔE -125 ± 2 kJ/mol

---

C=C=NCCC(C)OC
1. C=CC(C)OC.CC#N; ΔE -34 ± 3 kJ/mol
2. C=C(C)OC.C=CN=C; ΔE 58 ± 3 kJ/mol

---

C=C=NCC1=C(N)CO1
1. C=C1OCC1(N)CC#N; ΔE -166 ± 3 kJ/mol  ([3,3] sigmatropic shift)
2. C=C=NCC(=O)C(=C)N; ΔE -135 ± 3 kJ/mol  (ring opening)
3. C=C1NCC12OCC2=N; ΔE -43 ± 3 kJ/mol
4. C=C=NC=C=C(N)CO; ΔE -16 ± 3 kJ/mol
5. C=C=NCC(=C=N)OC; ΔE 21 ± 3 kJ/mol

---

C=C(C)C1=CC1.c1ccncc1
1. C[C@@]1(C2=CC2)C[C@H]2C=C[C@@H]1C=N2; ΔE -3 ± 4 kJ/mol  ([4+2] cycloaddition)
2. C=C(CC1C=CN=CC1)C1=CC1; ΔE 41 ± 4 kJ/mol  (addition)

---

C1=CC1.CCO
1. CCOC1CC1; ΔE -179 ± 1 kJ/mol  (addition)

---

CN1[S+]2OC12[O-].N=CC(O)S
1. CNSOC(=O)SC(O)C=N; ΔE -118 ± 3 kJ/mol
2. CN1SO[C@@]1(O)O[C@H](S)C=N; ΔE 32 ± 3 kJ/mol

---

C=C(O)C(=C)C(C)C
1. CC(C)C1=C(O)CC1; ΔE 29 ± 1 kJ/mol  (ring closure (ring of 4))
2. C=C(C(C)=O)C(C)C; ΔE -50 ± 1 kJ/mol  ([1,3] hydrogen shift)
3. C#CC(=C)C(C)C.O; ΔE 119 ± 1 kJ/mol  (loss of water)